Partners for O=CC1CO1: lowest calculated barriers found (gas phase, no zero-point energy; relative to separate molecules)

methylenetrimethylphosphorane: CP1(C)(C)CC(C2CO2)O1, barrier -5.5 ± 0.7 kcal/mol, ΔE -31.7 ± 0.7 kcal/mol
acetic acid: CC(=O)O[C@H](O)[C@H]1CO1, barrier 8.4 ± 0.4 kcal/mol, ΔE -12.5 ± 0.4 kcal/mol
cyclopentadiene: C1=C[C@@H]2C[C@H]1O[C@@H]2[C@H]1CO1, barrier 18.0 ± 0.4 kcal/mol, ΔE -11.1 ± 0.4 kcal/mol
hydrogen bromide: O[C@H](Br)[C@@H]1CO1, barrier 20.3 ± 0.4 kcal/mol, ΔE -12.0 ± 0.5 kcal/mol
hydrazine: NN[C@H](O)[C@H]1CO1, barrier 23.3 ± 0.5 kcal/mol, ΔE -16.4 ± 0.5 kcal/mol
ethanol: CCO[C@H](O)[C@H]1CO1, barrier 30.9 ± 0.3 kcal/mol, ΔE -13.7 ± 0.3 kcal/mol